Lowest calculated barriers found (electronic energies, gas phase; reactants and products apart; closed-shell steps only)

{"reactant": "C[C@H]1[C@H]2[C@H](C#N)CO[C@]21C", "reactions_ev": [{"product": "CCC1(C)C=C(C#N)CO1", "barrier": 3.17, "reaction_energy": -0.54, "error": 0.09}]}
{"reactant": "CCC1CN(C)OC(=O)O1", "reactions_ev": [{"product": "C=NCC(CC)OC(=O)O", "barrier": 2.1, "reaction_energy": -1.4, "error": 0.03}, {"product": "CCC(/C=N/C)OC(=O)O", "barrier": 2.64, "reaction_energy": -1.47, "error": 0.03}, {"product": "C/C=C/CN(C)OC(=O)O", "barrier": 2.68, "reaction_energy": 0.11, "error": 0.03}, {"product": "C/C=C\\CN(C)OC(=O)O", "barrier": 2.73, "reaction_energy": 0.27, "error": 0.03}, {"product": "CC[C@H]1OC(=O)O[C@@H]1NC", "barrier": 2.9, "reaction_energy": -1.82, "error": 0.03}, {"product": "CC[C@H]1OC(=O)O[C@H]1NC", "barrier": 2.94, "reaction_energy": -1.7, "error": 0.03}, {"product": "CC/C=C/N(C)OC(=O)O", "barrier": 3.1, "reaction_energy": 0.25, "error": 0.03}, {"product": "CC/C=C\\N(C)OC(=O)O", "barrier": 3.21, "reaction_energy": 0.32, "error": 0.03}, {"product": "CCC(=O)CN(C)OC=O", "barrier": 3.66, "reaction_energy": 0.39, "error": 0.03}]}
{"reactant": "CBC.CC(=O)CS", "reactions_ev": [{"product": "CB(C)OC(C)CS", "barrier": 0.1, "reaction_energy": -2.26, "error": 0.02, "type": "addition"}, {"product": "C.C[BH-]1[SH+]C1C(C)=O", "barrier": 1.44, "reaction_energy": -0.51, "error": 0.02}, {"product": "CBCC(C)=O.CS", "barrier": 3.67, "reaction_energy": -0.02, "error": 0.02}]}